Computed reactions and barriers (electronic energies, gas phase; products apart; machine-learned potential, ±2 kJ/mol)

reactant: NCNC(=C=[NH:1])[CH2:2][SH:3]
product: NCNC(C#[N:1])=[CH2:2].[SH2:3]
bonds: broken N1–H4, C2–S3; formed S3–H4
reaction energy: -35 kJ/mol
barrier: 186 kJ/mol

reactant: N=[C:1]=C(CS)[NH:2][CH2:3][NH2:4]
product: N=[CH:1]C(CS)=[NH:2].[CH2:3]=[NH:4]
bonds: broken N2–C3, N4–H5; formed C1–H5
reaction energy: 16 kJ/mol
barrier: 209 kJ/mol

reactant: N=C=C(CS)[NH:1][CH2:2][NH2:3]
product: N=C=C(CS)[N:1]=[CH2:2].[NH3:3]
bonds: broken N1–H4, C2–N3; formed N3–H4
reaction energy: 61 kJ/mol
barrier: 234 kJ/mol

reactant: N=C=C(CS)[NH:1][CH2:2][NH2:3]
product: N=C=C(CS)[NH2:1].[CH2:2]=[NH:3]
bonds: broken N1–C2, N3–H4; formed N1–H4
reaction energy: 88 kJ/mol
barrier: 266 kJ/mol